[R]CC(O)(CN)OC: calculated barriers for 5 substituents R (gas phase, no zero-point energy; closed-shell steps only; lowest routes found; from a machine-learned potential, ±0.7 kcal/mol)

R = trifluoromethoxy: COC(O)(CN)COC(F)(F)F → COC(=O)CN.COC(F)(F)F

barrier, kcal/mol
COC(C)(O)CN → C.COC(=O)CN: 82.0
COC(O)(CN)Cc1ccco1 → COC(=O)CN.Cc1ccco1: 82.2
COC(O)(CN)CC1CC1 → CC1CC1.COC(=O)CN: 82.6
COC(O)(CN)CCN → CCN.COC(=O)CN: 82.7
COC(O)(CN)COC(F)(F)F → COC(=O)CN.COC(F)(F)F: 83.6